[R]C=C=O with phosphaethene (addition): computed barriers for 10 substituents R (electronic energies, gas phase; relative to separate molecules; lowest routes found; machine-learned potential, ±0.02 eV)

R = dihydroxyboryl: C=P.O=C=CB(O)O → OB(O)C#COCP

| R | barrier (eV) | reaction energy (eV) |
|---|---|---|
| ethynyl | 1.67 | 0.58 |
| trimethylsilyl | 1.69 | 0.66 |
| methylthio | 1.70 | 0.71 |
| cyano | 1.71 | 0.65 |
| methyl | 1.76 | 0.65 |
| fluoromethyl | 1.83 | 0.79 |
| 2-oxopropyl | 1.85 | 0.73 |
| formyl | 1.89 | 0.97 |
| H | 1.92 | 0.85 |
| dihydroxyboryl | 1.94 | 0.86 |